Calculated relative energies of isomers, eV (electronic energies, gas phase; best shapes found; from a machine-learned potential, ±0.03 eV)

| isomer | energy |
|---|---|
| ClBC(CCl)N1CCC1 | 0.00 |
| Cl[BH2-]C(CCl)=[N+]1CCC1 | 0.14 |
| B/C(CCl)=N/CCCCl | 1.12 |

| isomer | energy |
|---|---|
| COCC(C)/N=C/CN | 0.00 |
| COCC(C)N/C=C/N | 0.15 |
| COCC(C)/N=[C-]/C[NH3+] | 2.95 |

| isomer | energy |
|---|---|
| CC(C)C#CC(=S)OCO | 0.00 |
| CC(C)=CC1=C(OCO)S1 | 1.05 |
| CC1CC1=C=C(S)OCO | 1.53 |